Calculated relative energies of isomers, eV (gas phase, no zero-point energy; best shapes found; ±0.03 eV)

| isomer | energy |
|---|---|
| CC#CC1=C(C(=O)Cl)C1 | 0.00 |
| CC(=O)C#CCC#CCl | 0.14 |
| CC1=C=C2CC2=C(Cl)O1 | 2.07 |

| isomer | energy |
|---|---|
| COC1(C)CCS/C1=C\Cl | 0.00 |
| C=C(CCS/C=C\Cl)OC | 0.85 |
| C=CC(C)(OC)/C(S)=C/Cl | 0.97 |
| C=CC(C)(OC)C(=S)CCl | 1.08 |

| isomer | energy |
|---|---|
| N=C(OCC=O)C(=O)F | 0.00 |
| CC1ON=C(C(=O)F)O1 | 0.92 |
| O=C(F)C1=NOCCO1 | 1.29 |
| C=CONC(=O)C(=O)F | 1.52 |
| C=COC(N=O)C(=O)F | 2.65 |

| isomer | energy |
|---|---|
| COC(Cc1ccco1)OC | 0.00 |
| COC(/C=C\C=C/C=O)OC | 0.85 |
| C=C=CC(=O)CC(OC)OC | 1.10 |
| CO[C@H]1C[C@H]2C=C[C@H](CO1)O2 | 2.79 |
| CO[C@H]1C[C@@H]2C=C[C@@H](CO1)O2 | 2.84 |

| isomer | energy |
|---|---|
| C/[SiH]=C(C)/C=N/CS | 0.00 |
| C/[SiH]=C(C)\C=N\CS | 0.00 |
| C[SiH2]/C(C)=C\N1CS1 | 0.09 |

| isomer | energy |
|---|---|
| CCC(=S)C#CCN | 0.00 |
| CCC1=C(/C=C\N)S1 | 0.12 |
| CCC(S)=C=C=CN | 0.24 |
| CCC(S)=C=C1CN1 | 1.06 |

| isomer | energy |
|---|---|
| CC(C)(C)C1=NCCC1 | 0.00 |
| C/C=C1\NCCC1(C)C | 0.27 |
| C=N/C(=C\C)C(C)(C)C | 1.01 |
| C=C/C(=N\C)C(C)(C)C | 1.08 |

| isomer | energy |
|---|---|
| C=C1C[C@](C)(N)[C@@H](C)O1 | 0.00 |
| C=C=C[C@](C)(N)[C@@H](C)O | 1.10 |
| C=C1CC(C)([NH3+])[C-](C)O1 | 3.13 |

| isomer | energy |
|---|---|
| O=C/C(O)=C1\CCCC1=O | 0.00 |
| O=C(CO)C1=CCCC1=O | 0.18 |
| O=C(CO)C1=CCC=C1O | 0.47 |
| O=C1CC[C@H]2OCC(=O)[C@H]12 | 0.76 |

| isomer | energy |
|---|---|
| O=C1SC(F)O/C1=C\O | 0.00 |
| C=C(OC(F)=S)C(=O)O | 0.15 |
| O=C1OCC1OC(F)=S | 0.46 |
| O=C=C1COC(F)(S)O1 | 1.42 |
| O=C=C(CO)OC(F)=S | 1.54 |